Easiest reactions found, calculated (electronic energies, gas phase; products apart; closed-shell steps only)

{
 "reactant": "CC1=CNSP1C",
 "reactions_kcal_mol": [
  {
   "product": "CC(C=N)=P(C)=S",
   "barrier": 42.5,
   "reaction_energy": 1.4,
   "error": 2.1,
   "type": "ring opening"
  }
 ]
}

{
 "reactant": "C=CN(CC)C(C)CN",
 "reactions_kcal_mol": [
  {
   "product": "C/C=C\\N.C/C=N/CC",
   "barrier": 60.7,
   "reaction_energy": 9.8,
   "error": 0.6
  },
  {
   "product": "CCN1[C@H](C)CN[C@@H]1C",
   "barrier": 61.8,
   "reaction_energy": -13.2,
   "error": 0.6
  },
  {
   "product": "C/C=C\\N.C/C=N\\CC",
   "barrier": 66.1,
   "reaction_energy": 13.4,
   "error": 0.6
  },
  {
   "product": "C/C=N\\C(C)CN.C=C",
   "barrier": 68.7,
   "reaction_energy": 17.7,
   "error": 0.6,
   "type": "loss of ethylene"
  },
  {
   "product": "C=CN(CC)CC.C=N",
   "barrier": 104.8,
   "reaction_energy": 23.5,
   "error": 0.6
  },
  {
   "product": "CCN1CCCC1CN",
   "barrier": 115.8,
   "reaction_energy": -12.5,
   "error": 0.6
  }
 ]
}

{
 "reactant": "C[C@@H]1CN[C@@](C)(CF)C1",
 "reactions_kcal_mol": [
  {
   "product": "CF.C[C-]1CC(C)C=[NH+]1",
   "barrier": 85.4,
   "reaction_energy": 54.8,
   "error": 0.6,
   "type": "loss of fluoromethane"
  },
  {
   "product": "CC1=CC(C)CN1.CF",
   "barrier": 91.5,
   "reaction_energy": 21.7,
   "error": 0.6,
   "type": "loss of fluoromethane"
  },
  {
   "product": "C/C(CF)=N\\CC(C)C",
   "barrier": 106.0,
   "reaction_energy": 10.8,
   "error": 0.6
  },
  {
   "product": "C/C(CF)=N/CC(C)C",
   "barrier": 106.5,
   "reaction_energy": 11.7,
   "error": 0.6
  },
  {
   "product": "C=NC(C)(CF)CCC",
   "barrier": 108.2,
   "reaction_energy": 15.1,
   "error": 0.7
  }
 ]
}

{
 "reactant": "Cl[C@@H]1N[C@@H]2CP2O1",
 "reactions_kcal_mol": [
  {
   "product": "C1=NC2CP2O1.Cl",
   "barrier": 12.6,
   "reaction_energy": 2.5,
   "error": 0.5,
   "type": "loss of hydrogen chloride"
  },
  {
   "product": "OP1CC1/N=C/Cl",
   "barrier": 36.1,
   "reaction_energy": 4.3,
   "error": 0.5
  },
  {
   "product": "OP1CC1/N=C\\Cl",
   "barrier": 41.1,
   "reaction_energy": 1.9,
   "error": 0.5
  },
  {
   "product": "ClC1N=CCPO1",
   "barrier": 67.0,
   "reaction_energy": -2.0,
   "error": 0.5
  },
  {
   "product": "[O-][C@H](Cl)[NH2+][C@@H]1C=P1",
   "barrier": 68.2,
   "reaction_energy": 49.8,
   "error": 0.5
  },
  {
   "product": "O[C@H](Cl)N[C@@H]1C=P1",
   "barrier": 71.5,
   "reaction_energy": 33.5,
   "error": 0.5
  }
 ]
}

{
 "reactant": "C#CCSSCNC(C)=O",
 "reactions_kcal_mol": [
  {
   "product": "C#CCSSC/N=C(\\C)O",
   "barrier": 47.1,
   "reaction_energy": 13.4,
   "error": 0.7,
   "type": "[1,3] hydrogen shift"
  },
  {
   "product": "C#CC=S.CC(=O)NCS",
   "barrier": 67.7,
   "reaction_energy": 27.8,
   "error": 0.7
  },
  {
   "product": "C#CCSSCNC(=C)O",
   "barrier": 69.2,
   "reaction_energy": 26.5,
   "error": 0.7,
   "type": "[1,3] hydrogen shift"
  },
  {
   "product": "C.C#CCSSCN=C=O",
   "barrier": 87.9,
   "reaction_energy": 17.1,
   "error": 0.7,
   "type": "loss of methane"
  }
 ]
}

{
 "reactant": "CC1(C)[C@@](C)(N)C[C@]1(C)S",
 "reactions_kcal_mol": [
  {
   "product": "CC(=S)CC(C)(N)C(C)C",
   "barrier": 61.5,
   "reaction_energy": -3.5,
   "error": 0.7
  },
  {
   "product": "CC(=S)C(C)(C)C(C)(C)N",
   "barrier": 67.2,
   "reaction_energy": -0.9,
   "error": 0.7
  },
  {
   "product": "CC(=N)C(C)(C)C(C)(C)S",
   "barrier": 87.5,
   "reaction_energy": -4.6,
   "error": 0.7
  }
 ]
}

{
 "reactant": "C=C1C=NC=C(Cl)C1",
 "reactions_kcal_mol": [
  {
   "product": "C=C1C=C(Cl)C=NC1",
   "barrier": 51.2,
   "reaction_energy": -0.1,
   "error": 0.6,
   "type": "[1,5] hydrogen shift"
  },
  {
   "product": "Cl[C@@]12C=N[C@H]3C[C@]31C2",
   "barrier": 59.8,
   "reaction_energy": 43.6,
   "error": 0.6
  },
  {
   "product": "C=C1C=N[C@@H]2[C@H](Cl)[C@H]12",
   "barrier": 63.2,
   "reaction_energy": 13.0,
   "error": 2.1
  },
  {
   "product": "C=C1[C]NC=C(Cl)C1",
   "barrier": 80.9,
   "reaction_energy": 35.8,
   "error": 0.6,
   "type": "[1,2] hydrogen shift"
  },
  {
   "product": "C=C1C=C=CN=C1.Cl",
   "barrier": 92.4,
   "reaction_energy": 57.8,
   "error": 2.1,
   "type": "loss of hydrogen chloride"
  }
 ]
}

{
 "reactant": "OCCSSCc1ccccc1",
 "reactions_kcal_mol": [
  {
   "product": "C=CSSCc1ccccc1.O",
   "barrier": 67.6,
   "reaction_energy": 13.0,
   "error": 0.8,
   "type": "loss of water"
  },
  {
   "product": "OCCS.S=Cc1ccccc1",
   "barrier": 70.8,
   "reaction_energy": 24.1,
   "error": 0.8
  },
  {
   "product": "C=CO.SSCc1ccccc1",
   "barrier": 81.9,
   "reaction_energy": 22.4,
   "error": 0.8
  },
  {
   "product": "C=O.CSSCc1ccccc1",
   "barrier": 92.8,
   "reaction_energy": 19.0,
   "error": 0.8,
   "type": "loss of formaldehyde"
  },
  {
   "product": "O[C@@H]1CSSC[C@@H]2C=CC=C[C@@H]12",
   "barrier": 110.7,
   "reaction_energy": 18.4,
   "error": 0.8
  }
 ]
}

{
 "reactant": "CC1SC(=S)O/C1=C\\OC=N",
 "reactions_kcal_mol": [
  {
   "product": "C#N.C[C@@H]1SC(=S)O[C@@H]1C=O",
   "barrier": 43.4,
   "reaction_energy": 3.8,
   "error": 0.8,
   "type": "loss of hydrogen cyanide"
  },
  {
   "product": "C#N.C[C@@H]1SC(=S)O[C@H]1C=O",
   "barrier": 43.5,
   "reaction_energy": 2.5,
   "error": 0.8,
   "type": "loss of hydrogen cyanide"
  }
 ]
}

{
 "reactant": "COc1c[pH]c(C(C)(C)O)c1",
 "reactions_kcal_mol": [
  {
   "product": "COC1=CC(C(C)(C)O)=PC1",
   "barrier": 25.7,
   "reaction_energy": -2.9,
   "error": 0.8,
   "type": "[1,5] hydrogen shift"
  },
  {
   "product": "C=C(C)c1cc(OC)c[pH]1.O",
   "barrier": 71.8,
   "reaction_energy": 11.3,
   "error": 0.8,
   "type": "loss of water"
  },
  {
   "product": "COC1=C[C@@]2(C[C@@]2(C)O)PC1",
   "barrier": 75.8,
   "reaction_energy": 15.5,
   "error": 0.8
  }
 ]
}

{
 "reactant": "CSSCC(N)=O",
 "reactions_kcal_mol": [
  {
   "product": "CSSCC(=N)O",
   "barrier": 47.0,
   "reaction_energy": 11.7,
   "error": 0.5,
   "type": "[1,3] hydrogen shift"
  },
  {
   "product": "CSS/C=C(\\N)O",
   "barrier": 58.4,
   "reaction_energy": 18.7,
   "error": 0.5,
   "type": "[1,3] hydrogen shift"
  },
  {
   "product": "CS.NC(=O)C=S",
   "barrier": 63.6,
   "reaction_energy": 29.6,
   "error": 0.5,
   "type": "loss of methanethiol"
  },
  {
   "product": "C=S.NC(=O)CS",
   "barrier": 71.9,
   "reaction_energy": 32.6,
   "error": 0.5
  },
  {
   "product": "C=S.CSC(N)=O",
   "barrier": 73.1,
   "reaction_energy": 29.7,
   "error": 0.5
  },
  {
   "product": "CSSC.N=C=O",
   "barrier": 85.9,
   "reaction_energy": 16.4,
   "error": 0.6,
   "type": "loss of isocyanic acid"
  }
 ]
}

{
 "reactant": "CC(C)C(C)(S)C[SiH3]",
 "reactions_kcal_mol": [
  {
   "product": "CC(C)=C(C)C[SiH3].S",
   "barrier": 57.6,
   "reaction_energy": 16.7,
   "error": 0.6,
   "type": "loss of hydrogen sulfide"
  },
  {
   "product": "C/C(=C\\[SiH3])C(C)C.S",
   "barrier": 59.7,
   "reaction_energy": 17.6,
   "error": 0.6,
   "type": "loss of hydrogen sulfide"
  },
  {
   "product": "C/C(=C/[SiH3])C(C)C.S",
   "barrier": 59.9,
   "reaction_energy": 17.4,
   "error": 0.6,
   "type": "loss of hydrogen sulfide"
  },
  {
   "product": "C=C(C[SiH3])C(C)C.S",
   "barrier": 61.4,
   "reaction_energy": 18.4,
   "error": 0.6,
   "type": "loss of hydrogen sulfide"
  },
  {
   "product": "CC(=S)C[SiH3].CCC",
   "barrier": 74.1,
   "reaction_energy": 15.0,
   "error": 0.6
  },
  {
   "product": "C[C@@H]1C[SiH2]C[C@@]1(C)S.[H][H]",
   "barrier": 79.1,
   "reaction_energy": 10.2,
   "error": 0.6,
   "type": "loss of hydrogen"
  },
  {
   "product": "CC(C[SiH3])C(C)(C)S",
   "barrier": 89.9,
   "reaction_energy": -0.9,
   "error": 0.6
  }
 ]
}